Lowest calculated barriers found (gas phase, electronic energies; reactants and products apart)

reaction, reaction energy, barrier (kcal/mol)
NC(O)C(O)=S.[SiH3]C1CN1 >> N[C@H](O)[C@@H](O)S[SiH2][C@H]1CN1  -33 ± 1  35 ± 1
COC1OC(=S)CC1=O >> C/[O+]=C/C(=O)CC(=O)[S-]  +47 ± 2  49 ± 2
COC1OC(=S)CC1=O >> COC(=S)CC(=O)C=O  +3 ± 1  56 ± 1
COC1OC(=S)CC1=O >> COC1OC(S)=CC1=O  +4 ± 1  59 ± 1
COC1OC(=S)CC1=O >> C=O.OC1=COC(=S)C1  +26 ± 1  63 ± 1
COC1OC(=S)CC1=O >> COC(=O)C(=O)CC=S  -2 ± 1  71 ± 1
COC1OC(=S)CC1=O >> COC1OC(=S)C=C1O  0 ± 1  72 ± 1
COC1OC(=S)CC1=O >> COC(O)C(=O)C=C=S  +15 ± 1  74 ± 1